Computed barriers for different R in [R]C=CO with hydrogen fluoride (addition) (electronic energies, gas phase; relative to separate molecules; closed-shell steps only; lowest routes found)

R = mercapto: F.O/C=C/S → OCC(F)S

barrier, kcal/mol
F.O/C=C/S → OCC(F)S: 52.4 ± 0.3
C=C(C)/C=C/O.F → C=C(C)C(F)CO: 55.2 ± 0.5
F.O/C=C/CCO → OCCC(F)CO: 51.2 ± 0.5
C=CO.F → OCCF: 57.5 ± 0.3
F.O/C=C/c1ccccc1 → OCC(F)c1ccccc1: 54.8 ± 0.7
CC/C=C/O.F → CCC(F)CO: 50.5 ± 0.4
F.O/C=C/OC(F)(F)F → OCC(F)OC(F)(F)F: 52.7 ± 0.6
C=CC/C=C/O.F → C=CCC(F)CO: 52.4 ± 0.5
CC(C)(C)/C=C/O.F → CC(C)(C)C(F)CO: 50.4 ± 0.6